Hydrogen transfer between molecules, calculated barrier and reaction energy (gas phase, electronic energies; relative to separate molecules; products in contact)

(barrier, reaction energy; kJ/mol)
C=C1CC(N)=N1.SC=C=C=CS → C=C1CC(N)=[NH+]1.[S-]C=C=C=CS: -7 ± 4, -13 ± 4
CC(Cl)=C=S.NOC/C=C/S → C/C(Cl)=C\[S-].NO/C=C\C=[SH+]: 102 ± 9, 55 ± 9
CNPC(C)=O.N=C(O)N=S → C/[NH+]=P\C(C)=O.N=C(O)N[S-]: 75 ± 9, -50 ± 9
CCSN[SiH3].NC(S)=C=C=S → CC/[S+]=N/[SiH3].N/C(S)=C/[C][S-]: 160 ± 9, 108 ± 9